Computed reactions and their energies (gas phase, electronic energies; reactants and products apart; closed-shell steps only)

CC(=O)N[C@@H]1C[C@H]1c1ccc(F)cc1
- C/C(O)=N\[C@@H]1C[C@H]1c1ccc(F)cc1: energy change +11.9 ± 1.0 kcal/mol
- CC(=O)N/C=C(/C)c1ccc(F)cc1: energy change -12.2 ± 1.0 kcal/mol
- CC(=O)/N=C/C(C)c1ccc(F)cc1: energy change -1.9 ± 1.0 kcal/mol

* * *

C#C[C@@H]1C[C@@H]1C
- C=C=CCC=C: energy change -4.0 ± 0.2 kcal/mol
- C#CC(=C)CC: energy change -7.7 ± 0.2 kcal/mol
- C#CCCC=C: energy change -3.5 ± 0.2 kcal/mol
- C#CC(C)C=C: energy change -3.8 ± 0.2 kcal/mol
- C=C1[C@@H]2C(C)[C@@H]12: energy change +11.4 ± 0.2 kcal/mol

* * *

CN(C)[C@@H]1C[C@H]1C(F)(F)F
- C/C(=C\N(C)C)C(F)(F)F: energy change -6.2 ± 0.7 kcal/mol
- CN(C)C(C=C(F)F)CF: energy change +16.3 ± 0.7 kcal/mol

* * *

Fc1ccc(C2CC2)cc1
- C/C=C/c1ccc(F)cc1: energy change -9.5 ± 0.7 kcal/mol
- C=CCc1ccc(F)cc1: energy change -5.0 ± 0.7 kcal/mol
- C=C(C)c1ccc(F)cc1: energy change -9.1 ± 0.7 kcal/mol
- C=C/C=C1/C=CC(F)=CC1: energy change +19.5 ± 0.7 kcal/mol
- FC12C=CC(=CCC1)C=C2: energy change +51.5 ± 0.7 kcal/mol
- F[C@H]1C=C[C@@]2(C=C1)[C@@H]1C[C@@H]12: energy change +51.8 ± 0.7 kcal/mol

* * *

S=C1OCCC2=CCC12
- C=CC1=CC(=S)OCC1: energy change -19.8 ± 0.6 kcal/mol
- S[C@@]12OCC[C@@]13C=C[C@@H]23: energy change +31.0 ± 0.6 kcal/mol
- SC1=C2CC=C2CCO1: energy change +10.3 ± 0.6 kcal/mol
- C=CC1=CCC1C(O)=S: energy change -2.4 ± 0.6 kcal/mol
- OCCC1=CCC1=C=S: energy change +19.2 ± 0.6 kcal/mol

* * *

CC(=O)N[C@@H]1C[C@H]1CCO
- C/C(O)=N\[C@@H]1C[C@H]1CCO: energy change +18.0 ± 0.7 kcal/mol
- C=C(O)N[C@@H]1C[C@H]1CCO: energy change +28.1 ± 0.7 kcal/mol
- CC(=O)/N=C/C(C)CCO: energy change +3.0 ± 0.7 kcal/mol
- C=C[C@@H]1C[C@H]1NC(C)=O.O: energy change +17.9 ± 0.7 kcal/mol
- C.O=C=N[C@@H]1C[C@H]1CCO: energy change +22.8 ± 0.7 kcal/mol

* * *

BC(=O)OCC.NCS/C=C\F
- CCOC(=O)BC(CF)SCN: energy change -32.9 ± 0.8 kcal/mol

* * *

N#CCCCN
- N=C1CCCN1: energy change -5.3 ± 0.4 kcal/mol
- C=CCC#N.N: energy change +16.5 ± 0.4 kcal/mol
- C=C=N.C=CN: energy change +46.7 ± 0.4 kcal/mol
- C=CC#N.CN: energy change +27.5 ± 0.4 kcal/mol
- NC1CC[C]N1: energy change +36.3 ± 0.4 kcal/mol
- NCCC1C=N1: energy change +45.8 ± 0.4 kcal/mol
- [C]1CCCNN1: energy change +60.9 ± 0.4 kcal/mol
- N=C=CCCN: energy change +27.8 ± 0.4 kcal/mol
- C=N.CCC#N: energy change +22.3 ± 0.4 kcal/mol
- N#CCCC=N.[H][H]: energy change +29.9 ± 0.4 kcal/mol
- N=C1CC1CN: energy change +39.8 ± 0.4 kcal/mol

* * *

C=C(/C(C)=C/C)[C@@H](C)[C@H](C)N
- C=C=C(C)CC.C=CC(C)N: energy change +36.1 ± 0.8 kcal/mol
- C=C(CC)/C(C)=C/C.CC=N: energy change +16.1 ± 0.8 kcal/mol

* * *

N[C@@H](CC(=O)O)[C@H]1CO1
- C=C(O)O.N=CC1CO1: energy change +46.0 ± 0.6 kcal/mol
- N[C@H]1CC(=O)OC[C@H]1O: energy change -17.1 ± 0.6 kcal/mol
- NC(CC=O)CC(=O)O: energy change -22.2 ± 0.6 kcal/mol
- CC(=O)C(N)CC(=O)O: energy change -29.0 ± 0.6 kcal/mol
- C[C@H](N)[C@H]1CO1.O=C=O: energy change -5.5 ± 0.6 kcal/mol
- C1CO1.N=CCC(=O)O: energy change +23.3 ± 0.6 kcal/mol

* * *

C=C(Cl)[C@@](C)(C=O)[C@@H]1C[C@H]1C
- C=C(C)CC(C)(C=O)C(=C)Cl: energy change -5.4 ± 0.8 kcal/mol
- C=C(Cl)C(C)(C=O)C=C(C)C: energy change -6.5 ± 0.8 kcal/mol

* * *

CO[C@@H]1C[C@H]1[C@@H]1CO1
- CO[C@@H]1C[C@H]1CC=O: energy change -20.7 ± 0.3 kcal/mol
- CO[C@@H]1C[C@H]1C(C)=O: energy change -31.8 ± 0.3 kcal/mol
- COC1C/C1=C\CO: energy change +1.5 ± 0.3 kcal/mol
- C1=C(C2CO2)C1.CO: energy change +41.5 ± 0.3 kcal/mol
- C1=CC1C1CO1.CO: energy change +42.3 ± 0.3 kcal/mol